Reactions found by calculation (electronic energies, gas phase; products apart; closed-shell steps only; machine-learned potential)

FC(F)(F)Oc1cc[cH:1]c([CH2:2][CH:3]=[O:4])c1>>FC(F)(F)OC1=CC2=[CH:2][CH2:3][O:4][CH:1]2C=C1
broken C2–H5; formed C1–O4, C3–H5
activation energy 77.4 ± 1.0 kcal/mol; energy change 31.7 ± 1.0 kcal/mol


O=Cc1cc[cH:1][c:2](C[SH:3])c1>>O=CC1=C[C:2]2(C[S:3]2)[CH2:1]C=C1
broken S3–H4; formed C1–H4, C2–S3
activation energy 61.7 ± 2.1 kcal/mol; energy change 26.8 ± 0.7 kcal/mol

O=Cc1ccc[c:1]([CH2:2][SH:3])c1>>O=Cc1ccc[cH:1]c1.[CH2:2]=[S:3]
broken C1–C2, S3–H4; formed C1–H4
activation energy 85.5 ± 0.7 kcal/mol; energy change 27.9 ± 0.7 kcal/mol


CCC1(C)[NH2+][BH-]1C([OH:1])=[S:2]>>CCC1(C)[NH2+][BH-]1C(=[O:1])[SH:2]
broken O1–H3; formed S2–H3
activation energy 30.4 ± 0.7 kcal/mol; energy change -0.7 ± 0.6 kcal/mol

CCC1(C)[NH2+:1][BH-:2]1[C:3](=S)[OH:4]>>CCC(C)([NH2:1])[BH-:2]([C:3]#[S+])[OH:4]
broken N1–B2, C3–O4; formed B2–O4
activation energy 39.2 ± 0.6 kcal/mol; energy change 21.7 ± 0.7 kcal/mol

C[C:2]1(C[CH3:1])[NH2+:3][BH-:4]1C(O)=[S:5]>>C[CH:2](C[CH2:1][BH-:4]1C(O)=[S+:5]1)[NH2:3]
broken C1–H6, C2–B4, N3–B4; formed C1–B4, C2–H6, B4–S5
activation energy 88.6 ± 0.6 kcal/mol; energy change 20.2 ± 0.6 kcal/mol